Isomers, calculated energies in kJ/mol (gas phase, electronic energies; best shapes found)

CC1(N=S)C=COC1 < C[C@@]12[C@H]3CO[C@@H]1SN32 ≈ C[C@]1(N=S)C[C@H]1C=O < C=CC(C)(C=O)N=S
0, 8 ± 9, 8 ± 9, 19 ± 9

C[SiH](S)Cl < CS[SiH2]Cl < C[SiH2]SCl
0, 64 ± 1, 193 ± 1

CCC1=C(CF)C2SCN=C12 < C=NC1C(=S)C(CF)=C1CC < C=N/C=C(\CC)C(=C=S)CF < CC=C=C(CF)C(=S)/C=N/C < C=NC1=C(CC)C(CF)=C1S < C=N[C@H]1[C@@]2(CC)/C(=C\F)[C@@]12S
0, 18 ± 3, 20 ± 3, 53 ± 3, 157 ± 3, 169 ± 3

CC(=O)CNC=N < CC(=O)C/N=C/N < C=C(O)CNC=N < C=C1CNC(N)O1
0, 11 ± 2, 38 ± 2, 50 ± 2

CC1O[SiH2]N=CC1=O < CC1=C(O)C=N[SiH2]O1 < C=CC(=O)/C=N\[SiH2]O < O[C@]12C=N[SiH2]O[C@H]1C2 < C=CO[SiH2]NC=C=O < CC1O[SiH]=NC=C1O < CC1O[SiH]=[NH+]C=C1[O-]
0, 11 ± 2, 31 ± 2, 85 ± 2, 104 ± 2, 117 ± 2, 118 ± 9

CCC(C(=O)COC)=C(C)C < CCC1=C(COC)OCC1C < CCC(=C=COC)C(C)CO
0, 2 ± 2, 114 ± 2

C=C(C(=O)OC(=O)Cl)C(C)Cl < C[C@H]1C[C@@]1(Cl)C(=O)OC(=O)Cl < CC(COC(=O)Cl)C(Cl)=C=O < C/C=C\C(Cl)=C(/O)OC(=O)Cl < C=CC/C(Cl)=C(\O)OC(=O)Cl
0, 36 ± 3, 72 ± 3, 78 ± 3, 91 ± 3

C=CC(=O)C#CF < FC=C=C1C=CO1 < FC#CC1=CCO1 < FC1=C=C=CCO1 < FC#C[C-]1CC=[O+]1
0, 69 ± 2, 109 ± 2, 140 ± 2, 284 ± 9

C[C@H]1O[C@H]2C[C@@H]1N(N)C=N2 < CC(=O)C1CC=NCN1N < C=C1O[C@H]2C[C@@H]1N(N)CN2 < C/C(O)=C1/CC=NCN1N < C=NCCC(N=N)C(C)=O
0, 9 ± 3, 46 ± 3, 61 ± 3, 79 ± 3

N=C1CCOS1 < C=CC(N)=S=O < NC1=CCOS1 < N=C=CCOS
0, 28 ± 2, 34 ± 2, 129 ± 2